Reactions found by calculation (gas phase, no zero-point energy; relative to separate molecules; products apart, ions in contact; closed-shell steps only)

reactant: C[NH:1]SCCCl.F/[CH:2]=C/C(=S)S
product: C/[N:1]=[S+]\CCCl.F[CH2:2]/C=C(\[S-])S
bonds: broken N1-H3; formed H3-C2
barrier: 193 ± 9 kJ/mol
reaction energy: 167 ± 9 kJ/mol


reactant: C1[C@@H]2O[C@@H]2[CH:1]=[N:2]1.SC1S[CH2:4]C1=[S:3]
product: S[C@H]1S[CH:4]=C1[S:3][C@H:1]1[C@H]2O[C@H]2C[NH:2]1
bonds: broken C4-H5; formed C1-S3, N2-H5
barrier: 96 ± 4 kJ/mol
reaction energy: -71 ± 4 kJ/mol

reactant: N1=[CH:1][C@H]2O[C@H]2[CH2:2]1.SC1SC[C:4]1=[S:3]
product: S[C@H]1SC[C@:4]1([C@H:1]1N=[CH:2][C@@H]2O[C@@H]21)[SH:3]
bonds: broken C2-H5; formed C1-C4, H5-S3
barrier: 109 ± 4 kJ/mol
reaction energy: -94 ± 4 kJ/mol


reactant: C=[C:1]1[N:2](N)[CH2:3][C:4]1(C)N
product: C=[C:1]=[N:2]N.C[C:4](N)=[CH2:3]
bonds: broken C1-C4, N2-C3
barrier: 238 ± 2 kJ/mol
reaction energy: 85 ± 2 kJ/mol

reactant: C=C1N(N)[CH2:1][C:2]1(N)[CH3:3]
product: C=C(N(N)[CH3:1])[C:2](N)=[CH2:3]
bonds: broken C1-C2, C3-H4; formed C1-H4
barrier: 239 ± 3 kJ/mol
reaction energy: -10 ± 2 kJ/mol


reactant: C=C1ON[C@@H:1]2[O:2][C@H:3](C)[C@:4]12N
product: C=C1ON[CH:1]=[C:4]1N.C[CH:3]=[O:2]
bonds: broken C1-O2, C3-C4
barrier: 201 ± 3 kJ/mol
reaction energy: 31 ± 3 kJ/mol

reactant: C=C1O[NH:1][C@H:2]2[C@]1(N)[C@@H](C)[O:3]2
product: C=C1O[N:1]=[CH:2][C@]1(N)[C@@H](C)[OH:3]
bonds: broken N1-H4, C2-O3; formed O3-H4
barrier: 225 ± 3 kJ/mol
reaction energy: -72 ± 3 kJ/mol

reactant: C[C@H]1O[C@H:3]2[NH:2]OC(=[CH2:1])[C@@:4]12N
product: CC1O[CH:3]=[N:2]OC([CH3:1])=[C:4]1N
bonds: broken N2-H5, C3-C4; formed C1-H5
barrier: 299 ± 9 kJ/mol
reaction energy: -21 ± 3 kJ/mol

reactant: C=C1ON[C@@H:1]2O[C@H](C)[C@:2]12[NH2:3]
product: C=C1ON[CH2:1]OC(C)[C:2]1=[NH:3]
bonds: broken C1-C2, N3-H4; formed C1-H4
barrier: 379 ± 3 kJ/mol
reaction energy: 10 ± 3 kJ/mol


reactant: CC(O)(CN)[CH2:1][CH2:2][NH2:3]
product: CC(O)(CN)[CH:1]=[CH2:2].[NH3:3]
bonds: broken C1-H4, C2-N3; formed N3-H4
barrier: 282 ± 3 kJ/mol
reaction energy: 61 ± 2 kJ/mol

reactant: C[C:1](CCN)([OH:2])[CH2:3]N
product: C/[C:1](CCN)=[CH:3]/N.[OH2:2]
bonds: broken C1-O2, C3-H4; formed O2-H4
barrier: 312 ± 2 kJ/mol
reaction energy: 47 ± 2 kJ/mol

reactant: NCC[C:2](CN)([CH3:1])[OH:3]
product: NCC[C:2](CN)=[O:3].[CH4:1]
bonds: broken C1-C2, O3-H4; formed C1-H4
barrier: 369 ± 2 kJ/mol
reaction energy: 37 ± 2 kJ/mol

reactant: C[C:1](CN)([OH:2])[CH2:3]CN
product: C[C:1](CN)=[O:2].NC[CH3:3]
bonds: broken C1-C3, O2-H4; formed C3-H4
barrier: 384 ± 3 kJ/mol
reaction energy: 48 ± 2 kJ/mol

reactant: C[C:1](CCN)([OH:2])[CH2:3]N
product: C[C:1](CCN)=[O:2].N[CH3:3]
bonds: broken C1-C3, O2-H4; formed C3-H4
barrier: 392 ± 2 kJ/mol
reaction energy: 50 ± 2 kJ/mol


reactant: BrC1NCOP1/N=[C:2](/[OH:1])[F:3]
product: BrC1NCOP1N=[C:2]=[O:1].[FH:3]
bonds: broken O1-H4, C2-F3; formed F3-H4
barrier: 117 ± 3 kJ/mol
reaction energy: -36 ± 3 kJ/mol


reactant: CNN(C)[C@@H]1O[C@@H:1]2[S:2][C@H:3]12
product: CNN(C)C1O[CH2:1][C:3]1=[S:2]
bonds: broken C1-S2, C3-H4; formed C1-H4
barrier: 184 ± 3 kJ/mol
reaction energy: -35 ± 3 kJ/mol

reactant: CNN(C)[C@@H]1O[C@@H:1]2[S:2][C@H:3]12
product: CNN(C)C1O[C:1]([SH:2])=[CH:3]1
bonds: broken C1-H4, S2-C3; formed S2-H4
barrier: 237 ± 9 kJ/mol
reaction energy: -19 ± 3 kJ/mol


reactant: C=C[C:1]12OC[C:3](=C=C[CH2:2]1)[O:4]2
product: C=C[C:1](OC[C:3]#CC=[CH2:2])=[O:4]
bonds: broken C1-C2, C3-O4
barrier: 121 ± 2 kJ/mol
reaction energy: -192 ± 2 kJ/mol

reactant: C1=CC[C:2]2(C=[CH2:1])OC=1[CH2:3][O:4]2
product: C1=CC/[C:2](=C/[CH3:1])OC=1[CH:3]=[O:4]
bonds: broken C2-O4, C3-H5; formed C1-H5
barrier: 278 ± 2 kJ/mol
reaction energy: -96 ± 2 kJ/mol

reactant: C=[CH:1][C:2]12CC=C=C(C[O:3]1)O2
product: C=[C:1]=[C:2]1CC=C=C(C[OH:3])O1
bonds: broken C1-H4, C2-O3; formed O3-H4
barrier: 283 ± 2 kJ/mol
reaction energy: 18 ± 2 kJ/mol


reactant: C[O:1][CH:2](N1CCOC1)[NH2:3]
product: C1CN([CH:2]=[NH:3])CO1.C[OH:1]
bonds: broken O1-C2, N3-H4; formed O1-H4
barrier: 200 ± 3 kJ/mol
reaction energy: 50 ± 3 kJ/mol

reactant: CO[CH:1]([NH2:2])[N:3]1CCOC1
product: C1C[NH:3]CO1.CO[CH:1]=[NH:2]
bonds: broken C1-N3, N2-H4; formed N3-H4
barrier: 251 ± 3 kJ/mol
reaction energy: 48 ± 3 kJ/mol

reactant: N[CH:3]([O:2][CH3:1])[N:4]1CCOC1
product: C1C[N:4]([CH3:1])CO1.N[CH:3]=[O:2]
bonds: broken C1-O2, C3-N4; formed C1-N4
barrier: 304 ± 3 kJ/mol
reaction energy: -16 ± 3 kJ/mol

reactant: COC(N)N1C[O:3][CH2:2][CH2:1]1
product: COC(N)N(C[OH:3])[CH:1]=[CH2:2]
bonds: broken C1-H4, C2-O3; formed O3-H4
barrier: 368 ± 3 kJ/mol
reaction energy: 6 ± 3 kJ/mol

reactant: N[CH:3]([O:2][CH3:1])[N:4]1C[CH2:5][O:6][CH2:7]1
product: C([N:4]=[CH2:7])[CH:5]=[O:6].N[CH:3]=[O:2].[CH4:1]
bonds: broken C1-O2, C3-N4, C5-H8, O6-C7; formed C1-H8
barrier: 411 ± 3 kJ/mol
reaction energy: 33 ± 3 kJ/mol


reactant: CCC1=CNC(=[CH2:1])C(C)N1[SH:2]
product: CCC1=C[NH+]=C([CH3:1])C(C)N1[S-:2]
bonds: broken S2-H3; formed C1-H3
barrier: 95 ± 3 kJ/mol
reaction energy: 35 ± 3 kJ/mol

reactant: CCC1=C[NH:2]C(=[CH2:1])C(C)N1S
product: CCC1=C[N:2]=C([CH3:1])C(C)N1S
bonds: broken N2-H3; formed C1-H3
barrier: 266 ± 3 kJ/mol
reaction energy: -24 ± 3 kJ/mol

reactant: C=C1N[CH:1]=C(CC)[N:2](S)[CH:3]1[CH3:4]
product: C=C(N[CH2:1]/C(CC)=[N:2]/S)[CH:3]=[CH2:4]
bonds: broken N2-C3, C4-H5; formed C1-H5
barrier: 268 ± 3 kJ/mol
reaction energy: 49 ± 3 kJ/mol


reactant: C/[CH:2]=C1/CC1=[NH:3].CN1NC[SiH2:1]1
product: CN1NC[SiH:1]1[NH:3]C1=C([CH2:2]C)C1
bonds: broken Si1-H4; formed Si1-N3, H4-C2
barrier: 97 ± 3 kJ/mol
reaction energy: -196 ± 3 kJ/mol

reactant: C/[CH:2]=C1/CC1=[NH:3].CN1NC[SiH2:1]1
product: CN1NC[Si@@H:1]1[C@@H:2](C)C1=C([NH2:3])C1
bonds: broken Si1-H4; formed Si1-C2, H4-N3
barrier: 168 ± 3 kJ/mol
reaction energy: -122 ± 3 kJ/mol


reactant: CN(C)S[C:1]#[N:2].OC1=CC1C[NH2:3]
product: CN(C)S[C:1](=[NH:2])[NH:3]CC1C=C1O
bonds: broken N3-H4; formed C1-N3, N2-H4
barrier: 192 ± 4 kJ/mol
reaction energy: -108 ± 4 kJ/mol